Calculated barriers for different R in [R]CCCCl (loss of ethylene) (electronic energies, gas phase; products apart; closed-shell steps only; lowest routes found)

R = fluoromethyl: FCCCCCl → C=C.FCCCl

| R | barrier (kcal/mol) | reaction energy (kcal/mol) |
|---|---|---|
| amino | 63.7 ± 0.3 | 22.3 ± 0.4 |
| hydroxy | 76.5 ± 0.3 | 25.5 ± 0.4 |
| chloro | 93.6 ± 0.3 | 31.9 ± 0.4 |
| trimethylsilyl | 101.2 ± 2.1 | 26.5 ± 0.6 |
| chloromethyl | 103.0 ± 0.4 | 27.3 ± 0.4 |
| fluoromethyl | 103.7 ± 0.4 | 27.9 ± 0.4 |